Computed reactions and barriers (gas phase, electronic energies; products apart)

CC[CH2:4][S:3][CH2:2]/N=[CH:1]\C → CC[CH:4]=[S:3].C[CH2:1]N=[CH2:2] (fragmentation): broken C2-S3, C4-H5; formed C1-H5; Ea = 1.84 ± 0.02 eV, ΔE 0.95 ± 0.02 eV

CCC[S:3][CH2:2]/N=C\[CH3:1] → C(N=[CH2:2])=[CH2:1].CCC[SH:3] (fragmentation): broken C1-H4, C2-S3; formed S3-H4; Ea = 2.06 ± 0.02 eV, ΔE 0.97 ± 0.02 eV

CCC[S:3][CH2:2]/N=[CH:1]\C → CCC[S:3][CH:1](C)N=[CH2:2] ([1,3] shift of a group): broken C2-S3; formed C1-S3; Ea = 2.50 ± 0.09 eV, ΔE 0.01 ± 0.02 eV

C/C=N\C[S:1][CH2:2][CH2:3]C → C/C=N\C[SH:1].C[CH:3]=[CH2:2] (loss of propene): broken S1-C2, C3-H4; formed S1-H4; Ea = 3.31 ± 0.03 eV, ΔE 1.01 ± 0.02 eV

CCCSC/[N:2]=[CH:1]\C → CCCSC[NH:2][C:1]C ([1,2] hydrogen shift): broken C1-H3; formed N2-H3; Ea = 3.53 ± 0.02 eV, ΔE 1.31 ± 0.02 eV